Computed reactions, easiest found (electronic energies, gas phase; reactants and products apart; closed-shell steps only; machine-learned potential)

From C=C1[C@H](C)CO[Si@]1(C)O
* C[C@@H]1CO[Si@]2(C)O[C@]12C, energy change 31.3 ± 0.6 kcal/mol, barrier 67.2 ± 0.6 kcal/mol
* C=C(C)C(=C)[Si](C)(O)O, energy change -0.1 ± 0.6 kcal/mol, barrier 80.4 ± 0.6 kcal/mol

From CC(=O)[SiH2]CC=C=O
* C=C1OC(=O)CC[SiH2]1, energy change -19.8 ± 0.6 kcal/mol, barrier 47.2 ± 0.6 kcal/mol
* CC1OC(=O)C=C[SiH2]1, energy change -17.7 ± 0.6 kcal/mol, barrier 49.2 ± 0.6 kcal/mol
* C[C@H]1O[Si@H]1CC=C=O, energy change -3.1 ± 0.6 kcal/mol, barrier 55.9 ± 0.6 kcal/mol
* CC1(O)[SiH2]C=CC1=O, energy change -15.0 ± 0.6 kcal/mol, barrier 59.6 ± 2.1 kcal/mol
* C/C(O)=[SiH]/CC=C=O, energy change 30.4 ± 0.6 kcal/mol, barrier 61.8 ± 0.6 kcal/mol
* C=C1OC(C=O)C[SiH2]1, energy change 0.4 ± 0.6 kcal/mol, barrier 63.7 ± 0.6 kcal/mol
* CC1(O)OC#CC[SiH2]1, energy change 53.4 ± 0.6 kcal/mol, barrier 65.4 ± 0.6 kcal/mol
* C=C(O)[SiH2]CC=C=O, energy change 6.4 ± 0.6 kcal/mol, barrier 67.1 ± 0.6 kcal/mol

From CC/N=C/C1CC=C1N
* CCN/C=C/CC=C=N, energy change 6.6 ± 0.6 kcal/mol, barrier 42.0 ± 0.6 kcal/mol
* CCN[C@H]1[C@H]2C=C[C@@]12N, energy change 31.8 ± 0.6 kcal/mol, barrier 60.8 ± 0.7 kcal/mol
* CC[N-]/C=C/CC=C=[NH2+], energy change 55.4 ± 2.1 kcal/mol, barrier 69.2 ± 2.1 kcal/mol

From CN(C)C/C=C(\N=S)ON
* CN(C)/C=C\C(=N/S)ON, energy change -26.8 ± 2.1 kcal/mol, barrier 11.5 ± 2.1 kcal/mol
* CN(C)C/C=C([O-])\N=[S+]/N, energy change -31.1 ± 2.1 kcal/mol, barrier 31.1 ± 2.1 kcal/mol
* CN1CCC(ON)=NSC1, energy change -42.2 ± 2.1 kcal/mol, barrier 39.5 ± 2.1 kcal/mol

From C=C=C/C=C/C.O=NC1CN1
* C=C([CH-]/C=C/C)[NH+]1CC1N=O, energy change 20.6 ± 2.1 kcal/mol, barrier 30.9 ± 0.8 kcal/mol
* C=C/C=C\[C@H](C)[C@@H]1N[C@@H]1N=O, energy change -34.7 ± 0.8 kcal/mol, barrier 49.3 ± 0.8 kcal/mol
* C=C1C=C[C@H](C)C[C@@H](N=O)N1, energy change -61.9 ± 0.8 kcal/mol, barrier 64.5 ± 2.1 kcal/mol
* C=C=CC[C@H](C)N1C[C@H]1N=O, energy change -15.6 ± 0.8 kcal/mol, barrier 71.9 ± 0.8 kcal/mol

From CON=C=S
* C=O.N#CS, energy change -26.0 ± 0.4 kcal/mol, barrier 28.4 ± 0.3 kcal/mol
* COSC#N, energy change -26.5 ± 0.4 kcal/mol, barrier 33.0 ± 2.0 kcal/mol
* COC1=NS1, energy change -7.8 ± 0.3 kcal/mol, barrier 33.6 ± 2.0 kcal/mol

From CCC1[C@H](C)C[C@H]1C
* C=CCC(C)CCC, energy change -0.3 ± 0.3 kcal/mol, barrier 70.6 ± 2.0 kcal/mol

From CCC(N)C(=O)C(C)=N
* C=C.CC(=N)/C(O)=C/N, energy change 31.4 ± 0.6 kcal/mol, barrier 55.0 ± 0.7 kcal/mol
* C=C(N)C(=O)C(N)CC, energy change 0.7 ± 0.6 kcal/mol, barrier 70.4 ± 0.6 kcal/mol